Easiest reactions found, calculated (gas phase, no zero-point energy; reactants and products apart)

product, reaction energy, barrier (kcal/mol)

Reactions of C#CC(/N=C\CO)=C(/C)O
C=C=C(/N=C\CO)C(C)=O	-5 ± 1	39 ± 1

---

Reactions of C/N=C(\Cl)OCl.NCCC1=CC1
C/N=C(\NCCC1=CC1)OCl.Cl	-10 ± 1	17 ± 1
CN(C(=O)Cl)[C@H]1C[C@]1(Cl)CCN	-106 ± 1	22 ± 2
C=N[C@](Cl)(OCl)[C@H]1C[C@@H]1CCN	-42 ± 1	27 ± 1
CN[C@](Cl)(OCl)[C@@H]1C/C1=C\CN	-30 ± 1	38 ± 1